Lowest calculated barriers found (electronic energies, gas phase; relative to separate molecules; products apart, ions in contact; closed-shell steps only)

# CC1COCCS1
- C=CSC(C)CO: ΔE +12.5 ± 0.5 kcal/mol; barrier 76.9 ± 0.5 kcal/mol
- C=CCOCCS: ΔE +23.5 ± 0.5 kcal/mol; barrier 78.8 ± 0.5 kcal/mol
- C=C(C)SCCO: ΔE +10.8 ± 0.5 kcal/mol; barrier 79.7 ± 0.5 kcal/mol
- C[C@H]1CO[C@H](C)S1: ΔE -1.7 ± 0.5 kcal/mol; barrier 95.2 ± 0.5 kcal/mol
- CC1(C)OCCS1: ΔE -2.9 ± 0.5 kcal/mol; barrier 99.1 ± 0.5 kcal/mol
- C1COCCSC1: ΔE +5.0 ± 0.5 kcal/mol; barrier 103.3 ± 0.5 kcal/mol

---

# CCO[C@H](C)O[C@H](C)N
- C=COC(C)N.CCO: ΔE +21.7 ± 0.6 kcal/mol; barrier 62.0 ± 0.6 kcal/mol
- CCN[C@@H](C)O[C@@H](C)O: ΔE -4.1 ± 0.6 kcal/mol; barrier 79.0 ± 0.6 kcal/mol
- CC=O.CCOC(C)N: ΔE +12.2 ± 0.6 kcal/mol; barrier 80.2 ± 0.6 kcal/mol
- C=COC(C)OCC.N: ΔE +21.5 ± 0.6 kcal/mol; barrier 80.6 ± 0.6 kcal/mol

---

# CC1=CC(C)(F)OC1
- Cc1coc(C)c1.F: ΔE +2.9 ± 0.6 kcal/mol; barrier 44.9 ± 0.6 kcal/mol
- C=C(F)/C=C(/C)CO: ΔE +22.1 ± 0.6 kcal/mol; barrier 74.7 ± 0.6 kcal/mol
- CC1=CC(C)(F)[OH+][CH-]1: ΔE +73.2 ± 0.6 kcal/mol; barrier 81.5 ± 0.6 kcal/mol
- C.Cc1coc(F)c1: ΔE +16.7 ± 0.6 kcal/mol; barrier 81.7 ± 0.6 kcal/mol
- C=C(/C=C(/C)F)CO: ΔE +19.6 ± 0.6 kcal/mol; barrier 111.2 ± 0.6 kcal/mol

---

# C#C/C=C(/CC)CC(=C)C
- CC[C@]12C=C=CC[C@@]1(C)C2: ΔE +13.7 ± 0.4 kcal/mol; barrier 38.0 ± 0.4 kcal/mol
- CC[C@@]12C=C=C[C@@](C)(C1)C2: ΔE +30.3 ± 0.4 kcal/mol; barrier 57.8 ± 2.0 kcal/mol

---

# CC1(Cl)ON1S.O=CC=C=C=S
- CC1(Cl)OC(=S)/C(=C/C=O)N1S: ΔE -99.5 ± 0.8 kcal/mol; barrier 7.9 ± 1.0 kcal/mol
- CC1(Cl)O/C(=C/C=O)C(=S)N1S: ΔE -103.0 ± 0.8 kcal/mol; barrier 19.5 ± 2.3 kcal/mol

---

# C/C(S)=C\Cl.N=C1CC(F)N1
- C/C([S-])=C\Cl.NC1=[NH+]C(F)C1: ΔE +1.8 ± 0.8 kcal/mol; barrier 4.2 ± 0.8 kcal/mol
- C/C(=C\Cl)S[C@]1(N)C[C@H](F)N1: ΔE -11.2 ± 0.8 kcal/mol; barrier 18.9 ± 0.8 kcal/mol
- C/C(=C\Cl)SC(=N)CC(N)F: ΔE -26.5 ± 0.8 kcal/mol; barrier 37.0 ± 0.8 kcal/mol
- C[C@](S)(CCl)NC1=N[C@H](F)C1: ΔE -18.9 ± 0.8 kcal/mol; barrier 39.9 ± 0.8 kcal/mol
- C[C@](S)(CCl)NC1=C[C@@H](F)N1: ΔE 0.0 ± 0.8 kcal/mol; barrier 50.3 ± 0.8 kcal/mol
- C[C@](S)(CCl)/N=C1/C[C@@H](F)N1: ΔE -19.5 ± 0.8 kcal/mol; barrier 58.5 ± 0.8 kcal/mol
- C[C@H](S)[C@H](Cl)N1C(=N)C[C@H]1F: ΔE -23.0 ± 0.8 kcal/mol; barrier 62.5 ± 0.8 kcal/mol

---

# NC=C=NCCl.O[C@H]1C[C@@H]1S
- N=C/C=N/CCl.O[C@H]1C[C@@H]1S: ΔE -14.4 ± 0.8 kcal/mol; barrier 16.8 ± 0.8 kcal/mol

---

# CC1=NC(O)CCC1
- CC(=N)CCCC=O: ΔE +10.8 ± 0.6 kcal/mol; barrier 42.4 ± 0.6 kcal/mol
- CC1=CCCC=N1.O: ΔE +17.3 ± 0.6 kcal/mol; barrier 58.9 ± 0.6 kcal/mol
- C=C.C=C(C)/N=C/O: ΔE +39.4 ± 0.6 kcal/mol; barrier 61.6 ± 0.6 kcal/mol
- C=C1CCCC(O)N1: ΔE +5.1 ± 0.6 kcal/mol; barrier 66.5 ± 0.6 kcal/mol
- C=C1CCCC=N1.O: ΔE +18.2 ± 0.6 kcal/mol; barrier 76.6 ± 0.6 kcal/mol
- CC1=CCCC(O)N1: ΔE +1.9 ± 0.6 kcal/mol; barrier 78.4 ± 0.6 kcal/mol
- CCC/C(C)=N\C=O: ΔE +7.4 ± 0.6 kcal/mol; barrier 88.9 ± 0.6 kcal/mol